Calculated barriers (gas phase, no zero-point energy; closed-shell steps only; from a machine-learned potential)

{"reactant": "O=C1CSCCC12CC=C[SiH2]2", "reactions_kcal_mol": [{"product": "C=C(O)C1(CC=S)CC=C[SiH2]1", "barrier": 63, "error": 1}, {"product": "O=CCSCCC1=[SiH]C=CC1", "barrier": 66, "error": 1}, {"product": "O=CCSCCC1=CC=C[SiH2]1", "barrier": 69, "error": 1}, {"product": "C1=C2O[C@@H]3C[SiH2][C@@]2(CCS1)C3", "barrier": 75, "error": 1}, {"product": "CCC1(C(=O)C=S)CC=C[SiH2]1", "barrier": 78, "error": 2}]}